Calculated reactions (electronic energies, gas phase; relative to separate molecules; from a machine-learned potential, ±0.7 kcal/mol)

C[SH:3].C[Si](C)(C)C[CH2:1][Br:2]>>C[Si](C)(C)C[CH2:1][SH+:3]C.[Br-:2]
broken C1-Br2; formed C1-S3
barrier 36 kcal/mol

C[SH:3].C[Si](C)(C)C[CH2:1][Br:2]>>C[Si](C)(C)C[CH2:1][S:3]C.[BrH:2]
broken C1-Br2, S3-H4; formed C1-S3, Br2-H4
barrier 44 kcal/mol